Calculated reactions (gas phase, no zero-point energy; closed-shell steps only; from a machine-learned potential, ±3 kJ/mol)

CN[C@@H:1](O[C@@](C)(S)COC)[Br:2] → C/[NH+]=[CH:1]/OC(C)(S)COC.[Br-:2] (dissociation): broken C1-Br2; barrier 52 kJ/mol

CN[C@H](Br)[O:1][C@:2](C)(COC)[SH:3] → CNC(Br)[OH:1].COC[C:2](C)=[S:3] (fragmentation): broken O1-C2, S3-H4; formed O1-H4; barrier 183 kJ/mol

CN[C@H:1]([Br:2])[O:3][C@:4](C)(COC)[SH:5] → C/[NH+]=[CH:1]/[OH:3].COC[C:4](C)=[S:5].[Br-:2] (fragmentation): broken C1-Br2, O3-C4, S5-H6; formed O3-H6; barrier 196 kJ/mol

COC[C@](C)(S)[O:3][C@@H:2](Br)[NH:1]C → C/[N:1]=[CH:2]\Br.COCC(C)(S)[OH:3] (fragmentation): broken N1-H4, C2-O3; formed O3-H4; barrier 219 kJ/mol

CN[C@H](Br)O[C@@:1](C)([SH:2])[CH2:3]OC → CNC(Br)O/[C:1](C)=[CH:3]/OC.[SH2:2] (loss of hydrogen sulfide): broken C1-S2, C3-H4; formed S2-H4; barrier 263 kJ/mol

CC(C)C(=S)[CH:1]([OH:2])[OH:3] → CC(C)C(=S)[CH:1]=[O:2].[OH2:3] (loss of water): broken C1-O3, O2-H4; formed O3-H4; barrier 186 kJ/mol

CN[C:1](C)([CH2:2][N:3]=[NH:4])[C:5](N)=O → CN[C:1](C)=[CH2:2].N[CH:5]=O.[N:3]#[N:4] (fragmentation): broken C1-C5, C2-N3, N4-H6; formed C5-H6; barrier 239 kJ/mol

CNC(C)(CN=[NH:1])[C:2](=O)[NH2:3] → CNC1(C)CN=[N:1][C:2]1=O.[NH3:3] (loss of ammonia): broken N1-H4, C2-N3; formed N1-C2, N3-H4; barrier 253 kJ/mol

CN[C:1](C)(CN=N)[C:2](=O)[NH2:3] → CN[CH:1](C)CN=N.O=[C:2]=[NH:3] (loss of isocyanic acid): broken C1-C2, N3-H4; formed C1-H4; barrier 413 kJ/mol